Isomers by computed energy, kcal/mol (gas phase, no zero-point energy; best shapes found; ±0.5 kcal/mol)

| isomer | energy |
|---|---|
| CC(Br)C(=O)CBr | 0.0 |
| CC(Br)/C(O)=C\Br | 10.5 |
| C/C=C(\O)C(Br)Br | 12.0 |
| CC(Br)/C(Br)=C\O | 12.1 |

| isomer | energy |
|---|---|
| C[C@@H](N)[C@H](F)C=O | 0.0 |
| CC(N)/C(F)=C\O | 6.6 |
| C[C@H]1N[C@H](O)[C@H]1F | 10.6 |

| isomer | energy |
|---|---|
| C=CC1=C(C)CNN1 | 0.0 |
| C=C1CNN/C1=C/C | 4.0 |
| CC12CC=C1NNC2 | 22.4 |

| isomer | energy |
|---|---|
| CCC1(C(O)C=O)NN1 | 0.0 |
| CCC1(/C(O)=C/O)NN1 | 1.9 |
| CC[C-]([NH+]=N)/C(O)=C/O | 6.7 |

| isomer | energy |
|---|---|
| CCC1C=CCNC1 | 0.0 |
| C=CCC(C=N)CC | 9.2 |
| C=C(/C=C\CN)CC | 13.6 |
| C=NCC/C=C/CC | 15.7 |
| C=NC/C=C\CCC | 17.5 |

| isomer | energy |
|---|---|
| CC(=O)C(=N)CS | 0.0 |
| CC(S)OCC#N | 6.8 |
| CC(=S)C(=N)CO | 9.2 |
| C=C(S)C(=N)CO | 11.8 |
| CC1(S)OCC1=N | 21.9 |
| C[C@@]12OC[C@]1(N)S2 | 26.5 |
| CC1=C(NS)CO1 | 43.5 |